Calculated reactions (gas phase, no zero-point energy)

{"reactant": "CO[C@H](C)C[C@@H](N)C(N)=O", "reactions_ev": [{"product": "CO[C@H](C)C[C@@H](N)C(=N)O", "barrier": 2.06, "error": 0.03, "type": "[1,3] hydrogen shift"}, {"product": "CO[C@H](C)[CH-][C@@H]([NH3+])C(N)=O", "barrier": 2.79, "error": 0.03, "type": "[1,3] hydrogen shift"}, {"product": "C/C=C\\C(N)C(N)=O.CO", "barrier": 3.15, "error": 0.03, "type": "loss of methanol"}]}


{"reactant": "C=CCOCN1CC1", "reactions_ev": [{"product": "C=CCN1CC1.C=O", "barrier": 1.97, "error": 0.02, "type": "loss of formaldehyde"}, {"product": "C=CC.O=CN1CC1", "barrier": 2.04, "error": 0.03, "type": "loss of propene"}, {"product": "C=CCOC/N=C/C", "barrier": 2.72, "error": 0.09}, {"product": "C=CCOCCN=C", "barrier": 2.76, "error": 0.02}, {"product": "C=C=C.OCN1CC1", "barrier": 3.56, "error": 0.02}]}